Isomers by computed energy, eV (electronic energies, gas phase; best shapes found; ±0.02 eV)

CO/C=C(\N)C(C)(C=O)PF < CO/C=C(\N)C(C)(P)C(=O)F < COC[C@@]1(N)P[C@@]1(C)C(=O)F < CO/C=C1\N[C@@](O)(F)[C@]1(C)P < CO/C=C(\N)[C@@]1(C)P[C@@]1(O)F
0.00, 0.26, 0.31, 1.22, 1.28

CCC(Br)(CO)CCO < C[C@@H](Br)[C@H](CO)CCO < CCC(C)(Br)COCO
0.00, 0.07, 0.09

CC(=O)C(=S)Cl < C=C(O)C(=S)Cl < OC1=C(Cl)SC1 < O=C1CC1(S)Cl
0.00, 0.16, 0.59, 1.30

O=C1CC=C(Cl)O1 < O=C=CCC(=O)Cl < O=C/C=C\C(=O)Cl < Oc1ccc(Cl)o1 < O=C(Cl)C1CC1=O
0.00, 0.39, 0.48, 0.49, 1.21